Calculated reactions (gas phase, electronic energies; relative to separate molecules; closed-shell steps only)

Reactions of C=C(S)/C(C)=C/C(C)C
  CC1=C(S)CC1C(C)C   activation energy 38.1 ± 0.6 kcal/mol  (ring closure (ring of 4))
  C/C=C\C(C)C.C=C=S   activation energy 76.3 ± 0.7 kcal/mol

---

Reactions of BrC1=CC[C@@H]2C[C@H]12
  BrC1=CCCC=C1   activation energy 52.9 ± 0.5 kcal/mol
  BrC1=CCC=CC1   activation energy 54.5 ± 0.5 kcal/mol
  C=C/C=C(/Br)C=C   activation energy 56.1 ± 2.1 kcal/mol
  BrC1=CC=CCC1   activation energy 66.9 ± 0.5 kcal/mol

---

Reactions of COP1CCC(C)=C=N1
  COP1CCC1(C)C#N   activation energy 19.1 ± 0.7 kcal/mol  ([1,3] shift of a group)
  C=C(C)C#N.C=POC   activation energy 27.8 ± 0.7 kcal/mol  (retro-[4+2] cycloaddition)
  CO/P=C/CC(C)=C=N   activation energy 54.4 ± 0.7 kcal/mol

---

Reactions of CN[SiH2]C#N
  C/N=[SiH]\C#N.[H][H]   activation energy 86.6 ± 0.4 kcal/mol  (loss of hydrogen)
  CN[SiH]1C=N1   activation energy 89.6 ± 2.1 kcal/mol
  C#N.C1N[SiH2]1   activation energy 94.2 ± 0.3 kcal/mol  (loss of hydrogen cyanide)
  N=C1CN[SiH2]1   activation energy 110.7 ± 0.5 kcal/mol

---

Reactions of CC12CB1C2=O.O=C1OC12CC2
  CC12C[B-]1(C#[O+])OC1(CC1)C2=O   activation energy -6.1 ± 0.8 kcal/mol

---

Reactions of CC1=C(C(C)Cl)C1=O
  CC#CC(C)Cl.[C-]#[O+]   activation energy 34.3 ± 0.6 kcal/mol  (retro-[2+1] cycloaddition)
  C=CC1=C(C)C1=O.Cl   activation energy 56.2 ± 0.6 kcal/mol  (loss of hydrogen chloride)
  C=C1C(=O)/C1=C\C.Cl   activation energy 57.4 ± 0.6 kcal/mol  (loss of hydrogen chloride)
  CC1=C(O)C/1=C(\C)Cl   activation energy 77.2 ± 0.6 kcal/mol  ([1,5] hydrogen shift)

---

Reactions of CCCN1S/C1=N/C
  C=NC(=S)NCCC   activation energy 43.9 ± 0.6 kcal/mol

---

Reactions of COC1=C(C)C[C@@H]2O[C@]12C
  C=C(C)/C(OC)=C(/C)C=O   activation energy 47.0 ± 2.1 kcal/mol
  COC1=C(C)O[C@H]2C[C@@]12C   activation energy 52.6 ± 2.0 kcal/mol  ([1,3] shift of a group)
  COC1=C(C)C(O)C=C1C   activation energy 54.7 ± 0.5 kcal/mol
  COC1=C(C)C=CC1(C)O   activation energy 66.1 ± 0.4 kcal/mol

---

Reactions of O=C=C(Cl)N=C1NN1
  N=C1N=C(Cl)C(=O)N1   activation energy 21.1 ± 0.6 kcal/mol  ([1,5] shift of a group)
  N=C1NN1C(Cl)=C=O   activation energy 21.6 ± 2.1 kcal/mol  ([1,3] shift of a group)
  O=C1C(Cl)=NC12NN2   activation energy 32.6 ± 0.6 kcal/mol  (ring closure (ring of 4))
  O=C=C(Cl)[N-]C1=N[NH2+]1   activation energy 45.0 ± 0.6 kcal/mol  ([1,2] hydrogen shift)
  [NH-]NC#[N+]C(Cl)=C=O   activation energy 49.3 ± 0.6 kcal/mol  (ring opening)
  O=C(Cl)/C=N/C1=NN1   activation energy 59.1 ± 0.7 kcal/mol
  O=C/C(Cl)=N/C1=NN1   activation energy 62.1 ± 0.6 kcal/mol  ([1,5] hydrogen shift)

---

Reactions of C[BH2-]N(C#[O+])CCO
  CBN(C=O)CCO   activation energy 10.3 ± 0.6 kcal/mol  ([1,3] hydrogen shift)
  C[BH2-][NH+]1CCOC1=O   activation energy 58.8 ± 0.6 kcal/mol
  C=O.C=[N+]([BH2-]C)C=O   activation energy 70.5 ± 0.6 kcal/mol  (loss of formaldehyde)
  C=O.C[BH2-]N(C)C#[O+]   activation energy 99.9 ± 0.6 kcal/mol  (loss of formaldehyde)

---

Reactions of CC(C)C(C=O)(OCl)OBr
  Br.CC(C)C(=O)OCl.[C-]#[O+]   activation energy 27.3 ± 2.1 kcal/mol
  CC(C)C(=O)OBr.Cl.[C-]#[O+]   activation energy 29.0 ± 2.1 kcal/mol
  C#[O+].CC(C)C(=O)OCl.[Br-]   activation energy 29.7 ± 2.2 kcal/mol
  C#[O+].CC(C)C(=O)OBr.[Cl-]   activation energy 31.7 ± 2.1 kcal/mol

---

Reactions of CC1=C[C@@](C)(F)S[C@@]1(C)F
  C=C1SC(C)(F)C=C1C.F   activation energy 53.1 ± 0.7 kcal/mol  (loss of hydrogen fluoride)
  C=C1C=C(C)C(C)(F)S1.F   activation energy 53.5 ± 0.7 kcal/mol  (loss of hydrogen fluoride)
  C=C(F)/C=C(/C)C(C)(F)S   activation energy 72.5 ± 2.1 kcal/mol
  C=C(F)/C(C)=C\C(C)(F)S   activation energy 74.6 ± 0.7 kcal/mol
  C=C(/C=C(/C)F)C(C)(F)S   activation energy 98.7 ± 0.7 kcal/mol